Computed activation energies (gas phase, no zero-point energy; relative to separate molecules; closed-shell steps only; from a machine-learned potential)

CC1=C(ON=S)OC1
1. CC1(N=S)COC1=O; Ea = 5 ± 2 kcal/mol
2. C=C(C)C(=O)ON=S; Ea = 23 ± 1 kcal/mol


C=CC(C)(C)BC
1. CBCC=C(C)C; Ea = 4 ± 1 kcal/mol
2. CB1C(C)C1(C)C; Ea = 25 ± 1 kcal/mol
3. BC.C=CC(=C)C; Ea = 27 ± 1 kcal/mol
4. BC.C=C=C(C)C; Ea = 38 ± 1 kcal/mol
5. C=CBC.C=CC; Ea = 65 ± 1 kcal/mol
6. CC1(C)BCCC1; Ea = 71 ± 2 kcal/mol


C=C=O.N=NC1=NC1=O
1. C=C1NN=C(N=C=O)O1; Ea = 5 ± 1 kcal/mol
2. N=NC(=C=O)N1CC1=O; Ea = 19 ± 1 kcal/mol
3. C#COC1(N=N)NC1=O; Ea = 40 ± 1 kcal/mol


FCC(Cl)Br
1. FC(Cl)CBr; Ea = 60 ± 1 kcal/mol
2. Br.F/C=C\Cl; Ea = 61 ± 1 kcal/mol
3. Cl.F/C=C\Br; Ea = 67 ± 1 kcal/mol
4. Cl.F/C=C/Br; Ea = 68 ± 1 kcal/mol
5. C=C(Cl)Br.F; Ea = 70 ± 1 kcal/mol
6. FC(Br)CCl; Ea = 81 ± 1 kcal/mol


CNN=C=C1NN(N)O1
1. CNN=C=C([O-])NN=[NH2+]; Ea = 6 ± 2 kcal/mol
2. CN/N=C\C(=O)NN=N; Ea = 9 ± 1 kcal/mol
3. CN/N=C/C(=O)NN=N; Ea = 10 ± 1 kcal/mol
4. CNN=C=C([NH-])ON=[NH2+]; Ea = 24 ± 1 kcal/mol


CC(C)(C#CO)CCN
1. CC(C)(C=C=O)CCN; Ea = 61 ± 1 kcal/mol
2. C=CC(C)(C)C#CO.N; Ea = 73 ± 1 kcal/mol
3. CC(O)=C=C(C)CCN; Ea = 81 ± 2 kcal/mol
4. CC1(CCN)C/C1=C\O; Ea = 86 ± 1 kcal/mol


C=NC(S)(OC)OCC
1. C=N.CCOC(=S)OC; Ea = 32 ± 1 kcal/mol
2. C=[NH+]C([S-])(OC)OCC; Ea = 33 ± 1 kcal/mol
3. C=NC(=S)OC.CCO; Ea = 35 ± 1 kcal/mol
4. C=NC(=S)OCC.CO; Ea = 35 ± 1 kcal/mol
5. C=O.CCO/C(S)=N\C; Ea = 43 ± 1 kcal/mol
6. C/N=C(/S)OC.CC=O; Ea = 45 ± 1 kcal/mol
7. C=O.CCO/C(S)=N/C; Ea = 48 ± 1 kcal/mol
8. CCO/C(S)=N/COC; Ea = 52 ± 1 kcal/mol


C[C@H](CS)[C@@H](C)S
1. CC=S.CCCS; Ea = 78 ± 1 kcal/mol
2. C=S.CCC(C)S; Ea = 82 ± 1 kcal/mol
3. C.CC(C=S)CS; Ea = 90 ± 2 kcal/mol